Computed activation energies (gas phase, no zero-point energy; relative to separate molecules; closed-shell steps only)

# CSC(=O)C(=O)C1CO1
  CSC(=O)C(=O)CC=O   barrier 220 ± 9 kJ/mol
  CSC(=O)/C(O)=C1/CO1   barrier 320 ± 3 kJ/mol  ([1,3] hydrogen shift)

# CN/C(O)=N\O.N=C(O)C(=O)O
  CN[C@](O)(N=O)N[C@H](O)C(=O)O   barrier 156 ± 4 kJ/mol  (addition)
  CNC(O)(N=O)C(O)(O)C(=N)O   barrier 171 ± 4 kJ/mol  (addition)

# C=COC#C/C(C=S)=C\C
  C=COC1=C=C2[C@H](C)[C@@H]2S1   barrier 162 ± 3 kJ/mol
  C=COC=C=C(C=C)C=S   barrier 186 ± 3 kJ/mol  ([1,5] hydrogen shift)
  C#C.C/C=C(/C=S)C=C=O   barrier 197 ± 3 kJ/mol  (loss of acetylene)
  C[C@H]1C[C@H]2OC2=C=C1C=S   barrier 235 ± 3 kJ/mol
  C=C1OC1=C=C(C=S)CC   barrier 356 ± 3 kJ/mol

# C=C1CC(S)C(=N)O1
  C[C@]12C[C@H](S1)C(=N)O2   barrier 191 ± 3 kJ/mol
  C=C(O)CC(S)C#N   barrier 278 ± 2 kJ/mol
  C=C1C=CC(=N)O1.S   barrier 299 ± 9 kJ/mol  (loss of hydrogen sulfide)
  C=C(O)CC(S)=C=N   barrier 324 ± 2 kJ/mol
  C=C(C)OC(=N)C=S   barrier 347 ± 2 kJ/mol
  C=C1CC(S)=C(N)O1   barrier 356 ± 2 kJ/mol

# BrC1CCCN1.S=C1C=C(Br)N1
  Br.C1=NCCC1.S=C1CC(Br)=N1   barrier 63 ± 4 kJ/mol  (loss of hydrogen bromide)
  Br.C1=NCCC1.C=C(Br)N=C=S   barrier 152 ± 4 kJ/mol  (loss of hydrogen bromide)
  BrC1=C[C@H](SN2CCC[C@@H]2Br)N1   barrier 215 ± 4 kJ/mol  (addition)

# O=S(=O)(Cl)CO
  C=O.Cl.O=S=O   barrier 115 ± 2 kJ/mol
  O=S(O)(Cl)=CO   barrier 280 ± 2 kJ/mol  ([1,3] hydrogen shift)

# CC[C@]1(Cl)C[C@H]2O[C@H]21
  CC[C@]1(Cl)C[C@@H]1C=O   barrier 212 ± 2 kJ/mol
  CC[C@]1(Cl)C=C[C@H]1O   barrier 277 ± 2 kJ/mol

# CN[Si](C)(C)S.Cc1n[nH]oc1=O
  CN[Si](C)(C)SC1(O)ONN=C1C   barrier 147 ± 4 kJ/mol  (addition)
  C/C(=N/NO)C(=O)N(C)[Si](C)(C)S   barrier 164 ± 4 kJ/mol
  CN[Si](C)(S)[N+]1(C)NOC([O-])=C1C   barrier 250 ± 4 kJ/mol

# C=CC/C(C)=C(\Br)PSC
  Br.C=CCC(C)=C=PSC   barrier 215 ± 3 kJ/mol  (loss of hydrogen bromide)

# COC1=CCCCO1
  C=C.C=CC(=O)OC   barrier 186 ± 1 kJ/mol  (retro-[4+2] cycloaddition)
  CC1CCCOC1=O   barrier 302 ± 1 kJ/mol  ([1,3] shift of a group)
  C=COC(C=C)OC   barrier 377 ± 1 kJ/mol

# C[C@H]1N2C(Cl)=C(Br)[C@@]12N
  CC1N=C(Cl)C(Br)=C1N   barrier 20 ± 3 kJ/mol  (ring opening)
  C=C[C@@]1(N)N=C(Cl)[C@@H]1Br   barrier 163 ± 3 kJ/mol

# C/C=C1\CCC(O)C1
  CC=C1CC=CC1.O   barrier 303 ± 1 kJ/mol  (loss of water)
  C/C=C(/C)CCC=O   barrier 361 ± 1 kJ/mol
  C/C=C(\CC)CC=O   barrier 362 ± 1 kJ/mol
  C/C=C1\CCC(=O)C1.[H][H]   barrier 369 ± 2 kJ/mol  (loss of hydrogen)